Calculated reactions, lowest barriers found (gas phase, electronic energies; products apart; closed-shell steps only; ±0.6 kcal/mol)

CCN1C=NNC1
- CCN1[C]NNC1: barrier 63.4 kcal/mol; ΔE = 23.9 kcal/mol
- C1=NCNN1.C=C: barrier 64.5 kcal/mol; ΔE = 24.9 kcal/mol
- CC[NH+]1C=N[N-]C1: barrier 65.7 kcal/mol; ΔE = 42.0 kcal/mol
- CCN1C=[NH+][N-]C1: barrier 65.9 kcal/mol; ΔE = 27.8 kcal/mol
- C1=NNCN1.C=C: barrier 79.8 kcal/mol; ΔE = 23.2 kcal/mol

C/C=C(\Br)C1CC=C1S
- CC/C(Br)=C/CC=C=S: barrier 28.8 kcal/mol; ΔE = -3.2 kcal/mol
- C=C/C(S)=C/C(Br)=C/C: barrier 31.4 kcal/mol; ΔE = -8.0 kcal/mol
- C/C=C(\Br)CCC=C=S: barrier 66.2 kcal/mol; ΔE = -4.2 kcal/mol

C=C1CC[SiH2]C(C)(C#N)O1
- CC1=C=NCC(=O)CC[SiH2]1: barrier 35.9 kcal/mol; ΔE = 4.6 kcal/mol
- C=C(C#N)[SiH2]CCC(C)=O: barrier 40.1 kcal/mol; ΔE = -11.3 kcal/mol
- C=C(O)CC[SiH2]C(=C)C#N: barrier 61.8 kcal/mol; ΔE = 2.2 kcal/mol
- C#CCC[SiH2]C(C)(O)C#N: barrier 80.2 kcal/mol; ΔE = 24.7 kcal/mol
- C=C=CC[SiH2]C(C)(O)C#N: barrier 85.5 kcal/mol; ΔE = 24.2 kcal/mol

CC(Cl)(/C=C\O)CCl
- C/C(=C/C=O)CCl.Cl: barrier 20.1 kcal/mol; ΔE = 10.0 kcal/mol
- C=C(/C=C\O)CCl.Cl: barrier 46.4 kcal/mol; ΔE = 19.2 kcal/mol
- CC(Cl)(CCl)CC=O: barrier 66.3 kcal/mol; ΔE = -7.5 kcal/mol
- C/C(Cl)=C/C=O.CCl: barrier 68.8 kcal/mol; ΔE = 14.9 kcal/mol
- C.O=C/C=C(/Cl)CCl: barrier 70.9 kcal/mol; ΔE = 16.6 kcal/mol
- C.O=C/C=C(\Cl)CCl: barrier 74.2 kcal/mol; ΔE = 15.2 kcal/mol